Calculated reaction energies (gas phase, no zero-point energy; products apart; ±0.8 kcal/mol)

N/C=N/OC1(NO)CN(O)O1

| product | reaction energy (kcal/mol) |
|---|---|
| C=NO.N/C=N/OC(=O)NO | -38 |
| N/C=N/OC(O)(CN=O)NO | -25 |
| N=CNOC1(NO)CN(O)O1 | +5 |
| N/C=N/OC1(NO)C=NO1.O | -11 |
| NCN=O.O/N=C1/CN(O)O1 | +33 |